Computed reactant, transition state and product (gas phase, electronic energies; ±2 kJ/mol)

CC1(CS)CPCO1 → C=PCC(C)(O)CS

19
reactant, positions in Å
C -1.505 -0.546 0.759
C -0.135 -0.085 0.306
C 0.985 -0.523 1.252
S 1.087 -2.306 1.549
C -0.085 1.454 0.156
P -0.082 1.856 -1.647
C 0.695 0.197 -1.899
O 0.095 -0.692 -0.977
H -1.695 -0.226 1.784
H -2.265 -0.118 0.108
H -1.574 -1.629 0.717
H 1.939 -0.170 0.862
H 0.836 -0.065 2.231
H 1.163 -2.638 0.256
H 0.835 1.861 0.581
H -0.922 1.928 0.666
H -1.398 1.406 -1.912
H 0.537 -0.200 -2.898
H 1.774 0.292 -1.727

19
transition state, 244 kJ/mol above the reactant
C -1.592 -0.365 0.807
C -0.221 0.026 0.307
C 0.917 -0.564 1.121
S 0.907 -2.362 1.342
C -0.059 1.553 0.122
P -0.163 1.885 -1.728
C 0.843 0.356 -1.873
O -0.127 -0.558 -1.080
H -1.688 -0.065 1.851
H -2.356 0.151 0.227
H -1.745 -1.439 0.742
H 1.876 -0.252 0.716
H 0.847 -0.146 2.126
H 1.020 -2.665 0.045
H 0.900 1.882 0.527
H -0.850 2.082 0.651
H -0.919 0.088 -1.526
H 0.900 -0.091 -2.859
H 1.795 0.282 -1.350

19
product, 38 kJ/mol relative to the reactant
C -1.705 0.020 0.686
C -0.260 -0.284 0.316
C 0.493 -0.887 1.509
S -0.073 -2.549 1.978
C 0.487 0.971 -0.133
P -0.249 1.769 -1.639
C 1.054 1.854 -2.664
O -0.205 -1.174 -0.791
H -1.751 0.776 1.471
H -2.246 0.386 -0.183
H -2.201 -0.881 1.047
H 1.558 -0.939 1.291
H 0.358 -0.262 2.391
H 0.723 -3.221 1.140
H 1.529 0.719 -0.334
H 0.461 1.703 0.678
H -0.652 -1.985 -0.525
H 0.922 2.311 -3.636
H 2.039 1.468 -2.438

Changing bonds at start, saddle and product (Å; atoms numbered as listed): P6–H17 1.42, 1.96, 3.94; C7–O8 1.41, 1.55, 3.78; O8–H17 2.74, 1.11, 0.96